Substituent effects on [R]C(C=CN)OC=C ([3,3] sigmatropic shift), computed (gas phase, electronic energies; lowest routes found; machine-learned potential, ±0.7 kcal/mol)

R = methylthio: C=COC(/C=C/N)SC → CS/C=C/C(N)CC=O

| R | barrier relative to R = H (kcal/mol) | reaction energy (kcal/mol) |
|---|---|---|
| acetamido | -4.8 | -12.6 |
| difluoromethyl | -2.9 | -13.1 |
| methylthio | -1.9 | -13.9 |
| propargyl | -0.5 | -11.3 |
| H | 0.0 | -13.1 |
(R = H: 31.6 kcal/mol)